Calculated reaction energies (electronic energies, gas phase; relative to the pair in contact; products in contact)

# CO/C=C/C=O.[OH-]
- COC=C=C[O-].O: energy change -5.4 ± 0.3 kcal/mol  (hydrogen transfer between molecules)
- CO/[C-]=C/C=O.O: energy change -1.2 ± 0.3 kcal/mol  (hydrogen transfer between molecules)
- O.[CH2-]O/C=C/C=O: energy change 6.4 ± 0.3 kcal/mol  (hydrogen transfer between molecules)
- COC(O)/C=C\[O-]: energy change -27.7 ± 0.3 kcal/mol  (addition)
- CO.O=C/C=C/[O-]: energy change -31.5 ± 0.3 kcal/mol  (substitution at carbon)
- CO/C=C/[C-]=O.O: energy change 16.2 ± 0.3 kcal/mol  (hydrogen transfer between molecules)
# O=C/C=C\c1ccco1.[OH-]
- O.O=C/C=C\c1[c-]cco1: energy change -1.9 ± 0.4 kcal/mol  (hydrogen transfer between molecules)
# C#CC/C=C\C=O.[OH-]
- C#CCC=C=C[O-].O: energy change -7.0 ± 0.3 kcal/mol  (hydrogen transfer between molecules)
- C#CC/[C-]=C\C=O.O: energy change 0.4 ± 0.4 kcal/mol  (hydrogen transfer between molecules)
- C#CC/C=C\[C-]=O.O: energy change 5.4 ± 0.4 kcal/mol  (hydrogen transfer between molecules)
# C=CC=O.[OH-]
- O.[CH-]=CC=O: energy change 2.5 ± 0.2 kcal/mol  (hydrogen transfer between molecules)
- C=CC([O-])O: energy change -11.0 ± 0.2 kcal/mol  (addition)
- C=C=C[O-].O: energy change 4.0 ± 0.2 kcal/mol  (hydrogen transfer between molecules)
- C=C[C-]=O.O: energy change 8.0 ± 0.2 kcal/mol  (hydrogen transfer between molecules)